Calculated reaction path (gas phase, no zero-point energy; from a machine-learned potential, ±0.6 kcal/mol)

CC(=O)C(C)(Cl)ON → C=C(ON)C(C)=O.Cl (loss of hydrogen chloride)

16
reactant, positions in Å
C 0.04 0.09 -2.30
C -0.82 0.37 -1.09
O -1.86 0.97 -1.14
C -0.31 -0.16 0.26
C -1.02 0.46 1.44
Cl -0.70 -1.95 0.22
O 1.06 0.01 0.24
N 1.65 -0.40 1.49
H 0.96 0.66 -2.23
H 0.31 -0.97 -2.34
H -0.51 0.37 -3.19
H -0.80 1.52 1.46
H -2.09 0.33 1.31
H -0.69 -0.01 2.36
H 2.07 -1.30 1.27
H 2.42 0.26 1.59

16
transition state, 34.4 kcal/mol above the reactant
C 0.20 0.53 -2.31
C -0.59 0.97 -1.12
O -1.57 1.68 -1.16
C -0.15 0.46 0.24
C -1.06 0.29 1.31
Cl -0.59 -2.67 0.98
O 1.07 0.07 0.25
N 1.53 -0.50 1.50
H 1.24 0.85 -2.21
H 0.20 -0.56 -2.36
H -0.24 0.96 -3.21
H -1.98 0.84 1.16
H -1.21 -0.88 1.20
H -0.61 0.36 2.29
H 1.00 -1.40 1.53
H 2.48 -0.72 1.25

16
product, 14.4 kcal/mol relative to the reactant
C 0.23 0.60 -2.27
C -0.65 0.92 -1.10
O -1.71 1.50 -1.21
C -0.18 0.49 0.27
C -0.91 0.72 1.37
Cl -1.06 -2.87 0.87
O 1.02 -0.15 0.19
N 1.49 -0.56 1.48
H 1.22 1.02 -2.12
H 0.35 -0.48 -2.35
H -0.22 1.00 -3.17
H -1.84 1.25 1.24
H -1.31 -1.61 0.94
H -0.56 0.43 2.34
H 1.33 -1.57 1.48
H 2.49 -0.43 1.39

Changing bonds at start, saddle and product (Å; atoms numbered as listed): C4–Cl6 1.83, 3.25, 3.53; C5–H13 1.08, 1.19, 2.40; Cl6–H13 2.89, 1.91, 1.29


CCC/C(Cl)=C\Br → C=C.C=C(Cl)CBr (loss of ethylene)

15
reactant, positions in Å
C 0.98 0.43 1.38
C -0.25 -0.46 1.28
C -0.51 -0.97 -0.14
C -0.80 0.14 -1.10
Cl -2.31 0.96 -0.82
C -0.06 0.58 -2.12
Br 1.61 -0.16 -2.56
H 1.14 0.76 2.40
H 1.87 -0.11 1.05
H 0.88 1.31 0.75
H -0.14 -1.33 1.94
H -1.13 0.09 1.63
H 0.36 -1.51 -0.50
H -1.36 -1.65 -0.14
H -0.36 1.39 -2.75

15
transition state, 59.0 kcal/mol above the reactant
C 0.90 0.55 1.20
C 0.01 -0.53 1.37
C -0.79 -1.18 -0.32
C -0.93 -0.01 -1.06
Cl -2.34 0.97 -0.76
C 0.22 0.74 -1.40
Br 1.68 -0.24 -2.19
H 0.62 1.53 1.57
H 1.97 0.35 1.14
H 0.66 0.93 -0.23
H 0.44 -1.50 1.59
H -0.92 -0.32 1.88
H -0.00 -1.84 -0.64
H -1.69 -1.66 0.05
H 0.08 1.68 -1.91

15
product, 24.4 kcal/mol relative to the reactant
C 1.29 0.85 1.93
C 0.41 -0.15 1.99
C -1.20 -1.56 -1.08
C -1.07 -0.24 -1.09
Cl -2.37 0.78 -0.54
C 0.10 0.59 -1.51
Br 1.63 -0.45 -2.05
H 0.98 1.87 2.11
H 2.33 0.68 1.70
H 0.43 1.21 -0.68
H 0.71 -1.17 1.81
H -0.63 0.02 2.21
H -0.39 -2.18 -1.42
H -2.12 -2.02 -0.74
H -0.17 1.22 -2.35

Changing bonds at start, saddle and product (Å; atoms numbered as listed): C1–H10 1.09, 1.50, 2.77; C2–C3 1.53, 1.98, 3.74; C6–H10 3.10, 1.27, 1.09


C[C@@H](F)[C@](N)(S)CC=O → C[C@@H](F)[C@]([NH3+])([S-])CC=O ([1,3] hydrogen shift)

19
reactant, positions in Å
C 1.82 1.11 0.80
C 1.39 -0.02 -0.10
F 1.73 -1.22 0.54
C -0.10 -0.11 -0.45
N -0.26 -1.28 -1.29
S -0.58 1.37 -1.43
C -0.97 -0.10 0.82
C -2.43 -0.22 0.49
O -2.95 -1.28 0.20
H 1.36 1.02 1.78
H 1.55 2.07 0.37
H 2.90 1.08 0.93
H 1.94 -0.01 -1.04
H -1.24 -1.46 -1.45
H 0.12 -2.08 -0.79
H -0.07 0.90 -2.58
H -0.67 -0.96 1.43
H -0.81 0.82 1.39
H -3.02 0.71 0.48

19
transition state, 24.8 kcal/mol above the reactant
C 1.83 1.11 0.91
C 1.40 0.02 -0.03
F 1.69 -1.22 0.55
C -0.07 0.03 -0.40
N -0.29 -1.09 -1.38
S -0.46 1.40 -1.54
C -1.00 -0.07 0.81
C -2.44 -0.13 0.36
O -2.89 -1.12 -0.17
H 1.35 0.99 1.88
H 1.57 2.08 0.49
H 2.91 1.07 1.05
H 1.97 0.07 -0.96
H -1.21 -1.50 -1.25
H 0.42 -1.82 -1.32
H -0.37 -0.09 -2.23
H -0.76 -0.96 1.39
H -0.85 0.81 1.44
H -3.06 0.75 0.53

19
product, 10.2 kcal/mol relative to the reactant
C 1.85 1.13 0.88
C 1.39 0.10 -0.11
F 1.70 -1.19 0.41
C -0.09 0.13 -0.44
N -0.32 -1.13 -1.30
S -0.55 1.53 -1.43
C -0.98 -0.03 0.79
C -2.43 -0.07 0.35
O -2.87 -1.01 -0.28
H 1.39 0.96 1.86
H 1.57 2.12 0.52
H 2.93 1.08 1.00
H 1.94 0.19 -1.05
H -1.32 -1.35 -1.27
H 0.23 -1.92 -0.97
H -0.07 -0.85 -2.25
H -0.76 -0.96 1.34
H -0.82 0.82 1.44
H -3.07 0.77 0.62

Bond lengths, start to saddle to product (Å; atoms in order): S6–H16 1.34, 1.65, 2.57; N5–H16 2.54, 1.31, 1.02